Isomers by computed energy, kcal/mol (electronic energies, gas phase; best shapes found; from a machine-learned potential, ±0.6 kcal/mol)

C[C@@H]1C[C@H](F)[C@@H](P)CS1 < C[C@@H]1C[C@H](F)[C@](C)(P)S1 < C[C@@H]1C[C@H](F)[C@@](C)(P)S1 < C[C@@H]1C[C@H](F)[C@H](P)CS1 < C[C@@H](S)C[C@H](F)[C@@H]1CP1 < CC(=P)[C@@H](F)C[C@@H](C)S < C=C(P)[C@@H](F)C[C@@H](C)S
0.0, 1.4, 1.8, 2.7, 16.5, 18.3, 21.0

---

C[C@]1([SiH3])[C@H]2CC[C@@H]1CC2 < CC[C@@H]1CC=C[C@]1(C)[SiH3] < CC[C@@H]1CC[C@@H]2[SiH2][C@]12C
0.0, 7.8, 15.7

---

C[C@@H]1COC[C@H]1CS < C[C@@H]1COC[C@@H]1CS < C=C[C@@H](CO)[C@@H](C)S < COC[C@@H]1CS[C@H]1C < C=CC(CS)COC
0.0, 0.8, 8.9, 14.4, 19.4

---

N[C@@]1(CCOO)CS[C@H](S)N1 < N=C(CCOO)CSC(N)S < N=C(CCOO)CSC([NH3+])[S-]
0.0, 9.0, 19.8

---

CPC(C)C(N)=O < CPC(C)C(=N)O < CP/C(C)=C(/N)O
0.0, 11.6, 17.2

---

C[C@@H]1CC(=O)S[C@@]1(C)CS < C[C@@H]1CC(=S)O[C@]1(C)CS < C/C(=C/S)C(C)CC(=O)S < C[C@@H]1[C@H](C)C=C(O)S[C@@H]1S < C/C(=C/S)C(C)CC(O)=S ≈ C[C@@H]1C[C@H](O)S[C@@]1(C)C=S < C=C1[C@H](C)C[C@H](O)S[C@@H]1S < C/C(=C/S)C(C)/C=C(\O)S < C=C(O)SC(S)/C(C)=C/C
0.0, 10.8, 19.2, 20.3, 20.5, 20.5, 24.5, 35.5, 38.8